Loss of methylamine, calculated reaction energy and barrier (gas phase, no zero-point energy; products apart; closed-shell steps only; from a machine-learned potential, ±0.5 kcal/mol)

(reaction energy, barrier; kcal/mol)
- CNC(O)=C=C(F)OC → CN.COC(F)=C=C=O: 10.5, 39.5
- CN[C@@H](N)[C@H](C)F → CC(F)C=N.CN: 16.8, 54.2
- NCC(O)[SiH2]N → CN.N[SiH2]C=O: 21.9, 93.0
- CC(C)(CN)NO → CC(C)=NO.CN: 10.0, 100.0
- C[C@@H](CO)[C@@]1(CN)CN1 → CC(CO)C1=NC1.CN: 28.3, 111.0